Computed reactions, easiest found (gas phase, no zero-point energy; relative to separate molecules; products apart, ions in contact; machine-learned potential)

# CN1CC(Br)CC1=O
→ Br.CN1CC=CC1=O: Ea = 54.7 ± 0.6 kcal/mol; ΔE 17.6 ± 0.6 kcal/mol  (loss of hydrogen bromide)
→ Br.CN1C=CCC1=O: Ea = 57.4 ± 0.6 kcal/mol; ΔE 18.4 ± 0.6 kcal/mol  (loss of hydrogen bromide)
→ CN1C(=O)CCC1Br: Ea = 61.4 ± 0.6 kcal/mol; ΔE -5.4 ± 0.6 kcal/mol
→ C[NH+]1CC(Br)C=C1[O-]: Ea = 78.4 ± 0.6 kcal/mol; ΔE 31.3 ± 0.6 kcal/mol  (hydrogen shift)
→ C/N=C/C(Br)CC=O: Ea = 96.3 ± 0.6 kcal/mol; ΔE 31.3 ± 0.6 kcal/mol
→ C=C(Br)C/C(O)=N/C: Ea = 103.0 ± 2.1 kcal/mol; ΔE 30.9 ± 0.6 kcal/mol

# CCN(C)C(C)(S)OCO
→ CC[NH+](C)C(C)([S-])OCO: Ea = 29.1 ± 0.7 kcal/mol; ΔE 2.7 ± 0.7 kcal/mol  ([1,3] hydrogen shift)
→ CCN(C)C(C)=S.OCO: Ea = 35.2 ± 0.7 kcal/mol; ΔE -4.8 ± 0.7 kcal/mol
→ C=C(S)N(C)CC.OCO: Ea = 47.3 ± 0.7 kcal/mol; ΔE 14.2 ± 0.7 kcal/mol
→ C=O.CCN(C)C(C)(O)S: Ea = 49.4 ± 0.7 kcal/mol; ΔE 15.6 ± 0.7 kcal/mol  (loss of formaldehyde)
→ C=C(S)OCO.CCNC: Ea = 69.9 ± 0.7 kcal/mol; ΔE 23.3 ± 0.7 kcal/mol
→ C=C.CNC(C)(S)OCO: Ea = 73.3 ± 0.7 kcal/mol; ΔE 21.3 ± 0.7 kcal/mol  (loss of ethylene)
→ C.CCN(C)C(=S)OCO: Ea = 86.5 ± 2.1 kcal/mol; ΔE -12.5 ± 0.7 kcal/mol  (loss of methane)

# CO[C@H]1N[C@H]2CN1[C@]2(C)O
→ CO[C@@H]1NC[C@@H](C(C)=O)N1: Ea = 45.3 ± 0.7 kcal/mol; ΔE -32.8 ± 0.7 kcal/mol
→ COC[C@@H]1NC=N[C@]1(C)O: Ea = 57.3 ± 0.7 kcal/mol; ΔE -33.5 ± 0.7 kcal/mol

# CC(=S)C(S)Cl.CC1C=NN=C1
→ CC(=S)[C@H](Cl)S[C@@H]1NN=C[C@@H]1C: Ea = 26.0 ± 0.9 kcal/mol; ΔE -19.3 ± 0.8 kcal/mol  (addition)
→ C=C(SN1C[C@H](C)C=N1)[C@@H](S)Cl: Ea = 31.5 ± 0.8 kcal/mol; ΔE -4.9 ± 0.9 kcal/mol  (addition)

# CCC(C)N(CF)C(C)(C)C
→ F.[CH]N(C(C)CC)C(C)(C)C: Ea = 33.7 ± 0.8 kcal/mol; ΔE 47.1 ± 0.8 kcal/mol  (loss of hydrogen fluoride)
→ C=C(C)C.CCC(C)NCF: Ea = 77.3 ± 0.8 kcal/mol; ΔE 15.0 ± 0.8 kcal/mol

# CCOC(F)(Br)NN
→ Br.CCO/C(F)=N/N: Ea = 21.5 ± 0.6 kcal/mol; ΔE 12.2 ± 0.6 kcal/mol  (loss of hydrogen bromide)
→ CCO/C(Br)=N/N.F: Ea = 41.9 ± 0.6 kcal/mol; ΔE 9.2 ± 0.6 kcal/mol  (loss of hydrogen fluoride)
→ CCBr.NNC(=O)F: Ea = 44.2 ± 0.6 kcal/mol; ΔE -11.9 ± 0.6 kcal/mol
→ CCO/C(Br)=N\N.F: Ea = 49.0 ± 0.6 kcal/mol; ΔE 13.1 ± 0.6 kcal/mol  (loss of hydrogen fluoride)
→ CC[NH+](N)C([O-])(F)Br: Ea = 60.9 ± 0.6 kcal/mol; ΔE 1.5 ± 0.6 kcal/mol  ([1,3] shift of a group)
→ CC[OH+]C(F)(Br)[N-]N: Ea = 67.0 ± 0.6 kcal/mol; ΔE 65.6 ± 0.6 kcal/mol  ([1,3] hydrogen shift)
→ CC[OH+]/C(F)=N/N.[Br-]: Ea = 67.6 ± 0.6 kcal/mol; ΔE 58.5 ± 0.6 kcal/mol  (loss of bromide)
→ CCO.N/N=C(\F)Br: Ea = 73.4 ± 0.6 kcal/mol; ΔE 22.9 ± 0.6 kcal/mol  (loss of ethanol)
→ Br.CCOC(F)N=N: Ea = 77.7 ± 0.7 kcal/mol; ΔE 23.5 ± 0.6 kcal/mol  (loss of hydrogen bromide)

# C#CP1CC1=C.CC1C(N)=C1P
→ C#CP1C[C@]1(C)[C@]1(P)C(=N)[C@H]1C: Ea = 27.1 ± 0.8 kcal/mol; ΔE -46.0 ± 0.8 kcal/mol  (addition)
→ C#C[P-]CC(=C)[C@]1(P)C(=[NH2+])[C@@H]1C: Ea = 33.4 ± 0.8 kcal/mol; ΔE -5.1 ± 2.2 kcal/mol

# O=C1NCC2CC=C12
→ C=CC1=CCNC1=O: Ea = 25.1 ± 0.6 kcal/mol; ΔE -29.5 ± 0.6 kcal/mol  (ring opening)
→ OC1=NCC2CC=C12: Ea = 52.6 ± 0.6 kcal/mol; ΔE 13.0 ± 0.6 kcal/mol  ([1,3] hydrogen shift)
→ [O-]C1=C2CCC2C=[NH+]1: Ea = 62.4 ± 0.6 kcal/mol; ΔE 25.7 ± 0.6 kcal/mol  ([1,4] hydrogen shift)
→ O=C1[NH2+]CC2=C1[CH-]C2: Ea = 87.8 ± 0.6 kcal/mol; ΔE 73.1 ± 2.1 kcal/mol  (hydrogen shift)
→ O=C1N2C[C@H]3CC[C@]132: Ea = 96.4 ± 0.6 kcal/mol; ΔE 44.6 ± 0.6 kcal/mol